[R]C1=CC1 with methanethiolate: computed barriers against R (gas phase, electronic energies; relative to the pair in contact; lowest routes found; ±0.6 kcal/mol)

R = 2-oxopropyl: CC(=O)CC1=CC1.C[S-] → [CH2-]/C(=C/SC)CC(C)=O

R,barrier relative to R = H / kcal/mol,reaction energy / kcal/mol
aminomethyl,-2,-26
allyl,-1,-26
2-oxopropyl,-1,-28
H,0,-28
dihydroxyboryl,+1,-18
trimethylsilyl,+2,-24
(R = H: 31 kcal/mol)